Easiest reactions found, calculated (gas phase, no zero-point energy; products apart)

**COC(F)(N=O)C1CC1**
* C=O.O/N=C(\F)C1CC1, Ea = 44.1 ± 2.1 kcal/mol, ΔE 0.2 ± 0.7 kcal/mol
* COC(N=O)=C1CC1.F, Ea = 66.5 ± 2.1 kcal/mol, ΔE 26.9 ± 0.6 kcal/mol
* C/C=C/C(F)(N=O)OC, Ea = 73.5 ± 2.1 kcal/mol, ΔE -5.9 ± 0.6 kcal/mol
* CF.O=NC(=O)C1CC1, Ea = 76.0 ± 0.7 kcal/mol, ΔE 11.0 ± 2.1 kcal/mol